Calculated relative energies of isomers, kcal/mol (gas phase, no zero-point energy; best shapes found; machine-learned potential)

[O-]CCC(Cl)C1CC1  0
OCC[C-](Cl)C1CC1  14 ± 1
[CH2-][C@@H]1COCC[C@@H]1Cl  21 ± 1
[CH2-]C[C@@H]1OCC[C@H]1Cl  22 ± 1
[CH2-]C[C@@H]1OCC[C@@H]1Cl  25 ± 2

C=C(O)C(NC)C(=O)Br  0
CN[C@@H]1C(=O)C[C@@]1(O)Br  7 ± 1
C=C(O)/C(NC)=C(\O)Br  14 ± 1
C=C1O[C@@](O)(Br)[C@@H]1NC  20 ± 1

C/C=N/C(=C\CCO)CN  0
CCN1OCCC=C1CN  27 ± 1
CCN1OCCCC12CN2  37 ± 1

COC(=O)CP(=O)(O)O  0
COP(=O)(O)CC(=O)O  3 ± 1
CO/C(O)=C/P(=O)(O)O  15 ± 1
COP1(O)(O)CC(=O)O1  22 ± 1
COC(=O)CP(=O)([O-])[OH2+]  29 ± 1
COC(=O)C=P(O)(O)O  29 ± 1